Calculated reactions, lowest barriers found (gas phase, no zero-point energy; products apart; closed-shell steps only; from a machine-learned potential)

C=CN(C(=O)O)c1ccc(Cl)cc1
- C/C=N/c1ccc(Cl)cc1.O=C=O: ΔE = -5.1 ± 0.9 kcal/mol; barrier 34.4 ± 0.9 kcal/mol
- C=CNc1ccc(Cl)cc1.O=C=O: ΔE = -0.7 ± 0.9 kcal/mol; barrier 45.4 ± 0.9 kcal/mol
- C=C/N=C1\C=CC(Cl)=CC1.O=C=O: ΔE = 27.1 ± 0.9 kcal/mol; barrier 49.7 ± 0.9 kcal/mol

CCC(C=C=CO)CO
- CCC(/C=C\C=O)CO: ΔE = -22.9 ± 0.4 kcal/mol; barrier 50.4 ± 0.4 kcal/mol
- C#CCO.C/C=C/CO: ΔE = 27.9 ± 0.4 kcal/mol; barrier 61.9 ± 0.4 kcal/mol
- CCC1C=C(CO)OC1: ΔE = -25.4 ± 0.4 kcal/mol; barrier 63.3 ± 0.4 kcal/mol
- CCC1CO/C(=C\O)C1: ΔE = -28.1 ± 0.4 kcal/mol; barrier 67.8 ± 0.4 kcal/mol
- C=O.CCCC=C=CO: ΔE = 19.4 ± 0.4 kcal/mol; barrier 92.6 ± 0.4 kcal/mol

NC(=O)N(C(=O)O)C1CCC1
- N=C=O.OC(O)=NC1CCC1: ΔE = 37.5 ± 0.8 kcal/mol; barrier 36.2 ± 0.8 kcal/mol
- C1=CCC1.N/C(O)=N\C(=O)O: ΔE = 33.9 ± 0.8 kcal/mol; barrier 58.7 ± 0.8 kcal/mol
- N=C=O.O.O=C=NC1CCC1: ΔE = 39.7 ± 0.8 kcal/mol; barrier 61.9 ± 0.8 kcal/mol

C#C/C(CS)=C(\C)ON
- C=C=C1CSC1(C)ON: ΔE = -2.7 ± 0.6 kcal/mol; barrier 44.8 ± 2.1 kcal/mol
- C#C[C@@]1([C@@H](C)ON)CS1: ΔE = 1.2 ± 0.6 kcal/mol; barrier 61.6 ± 2.1 kcal/mol
- C=C1SC/C1=C(/C)ON: ΔE = -15.6 ± 0.6 kcal/mol; barrier 70.8 ± 0.7 kcal/mol
- CC(ON)C1=C=CSC1: ΔE = 23.4 ± 0.6 kcal/mol; barrier 76.0 ± 0.6 kcal/mol
- C#C[C@@H](CS)[C@@]1(C)NO1: ΔE = 3.7 ± 0.6 kcal/mol; barrier 77.2 ± 0.6 kcal/mol
- C=C=C(CS)C1(C)NO1: ΔE = 1.6 ± 0.6 kcal/mol; barrier 83.5 ± 0.7 kcal/mol

Cc1ccc(NC(=O)O)cc1
- Cc1ccc(N)cc1.O=C=O: ΔE = 1.9 ± 0.8 kcal/mol; barrier 45.5 ± 0.8 kcal/mol
- Cc1ccc(N=C=O)cc1.O: ΔE = 23.2 ± 0.8 kcal/mol; barrier 56.5 ± 0.8 kcal/mol
- CC1=CCC(=N)C=C1.O=C=O: ΔE = 28.1 ± 0.8 kcal/mol; barrier 64.4 ± 0.8 kcal/mol
- CC1=CC/C(=N/C(=O)O)C=C1: ΔE = 33.0 ± 0.8 kcal/mol; barrier 82.4 ± 0.8 kcal/mol
- CC1=CC/C(=N\C(=O)O)C=C1: ΔE = 31.9 ± 0.8 kcal/mol; barrier 84.3 ± 0.8 kcal/mol

C=NC1CCC=NN1
- C1=CN2CNC(C1)N2: ΔE = 4.1 ± 0.6 kcal/mol; barrier 44.9 ± 0.6 kcal/mol
- C1=NN=CCC1.C=N: ΔE = 24.1 ± 0.6 kcal/mol; barrier 61.4 ± 0.6 kcal/mol
- C=CN=C.C=CN=N: ΔE = 45.8 ± 0.6 kcal/mol; barrier 64.1 ± 0.6 kcal/mol
- CN1[C@@H]2CC[C@H]1N=N2: ΔE = -2.6 ± 0.6 kcal/mol; barrier 75.3 ± 2.2 kcal/mol
- C=NC(=N)CCC=N: ΔE = -6.7 ± 0.6 kcal/mol; barrier 79.5 ± 0.6 kcal/mol
- C=NC1CC[C]NN1: ΔE = 41.9 ± 0.6 kcal/mol; barrier 82.4 ± 0.6 kcal/mol